Computed reactions, easiest found (gas phase, electronic energies; reactants and products apart)

**BC/C=N/CC.C#CCC(N)Br**
* CC[NH+]1[BH2-]CC1C=C=CC(N)Br, reaction energy -33.9 ± 0.8 kcal/mol; barrier 31.6 ± 0.9 kcal/mol
* BC[C@@H](/N=C\C)C(=C)C[C@H](N)Br, reaction energy -31.7 ± 0.8 kcal/mol; barrier 36.0 ± 0.8 kcal/mol

**CC1(F)C=NCC=C1Cl**
* Cc1cnccc1Cl.F, reaction energy -20.9 ± 0.6 kcal/mol; barrier 48.3 ± 0.6 kcal/mol
* C=C1C=NCC=C1Cl.F, reaction energy 7.3 ± 0.6 kcal/mol; barrier 55.8 ± 0.6 kcal/mol
* CC1(F)C=[NH+][CH-]C=C1Cl, reaction energy 9.3 ± 0.6 kcal/mol; barrier 57.5 ± 0.7 kcal/mol
* C[C@@]1(F)[C@H]2N=CC[C@]21Cl, reaction energy 14.0 ± 0.6 kcal/mol; barrier 62.5 ± 0.6 kcal/mol
* C.Fc1cnccc1Cl, reaction energy -6.7 ± 0.6 kcal/mol; barrier 67.9 ± 0.6 kcal/mol

**C=C(CC(C)C)N=N**
* CC(C)CC1=NNC1, reaction energy 6.2 ± 0.6 kcal/mol; barrier 39.1 ± 0.6 kcal/mol
* C=C1CC(C)C[NH2+][N-]1, reaction energy 25.6 ± 0.6 kcal/mol; barrier 67.6 ± 2.1 kcal/mol